Calculated reactions, lowest barriers found (gas phase, electronic energies; reactants and products apart; ±0.6 kcal/mol)

reactant: O=C=NCCCO.[SiH4]
product: O=CN([SiH3])CCCO
barrier: 31.4 kcal/mol
reaction energy: -36.5 kcal/mol

reactant: O=C=NCCCO.[SiH4]
product: O=C=NCCCO[SiH3].[H][H]
barrier: 39.5 kcal/mol
reaction energy: -17.5 kcal/mol

reactant: O=C=NCCCO.[SiH4]
product: OCCC/N=C/O[SiH3]
barrier: 40.1 kcal/mol
reaction energy: -30.9 kcal/mol